[R]c1ccco1 with hydroxyborane (addition): calculated barriers against R (electronic energies, gas phase; relative to separate molecules; lowest routes found; ±3 kJ/mol)

R = dimethylphosphino: BO.CP(C)c1ccco1 → BOC1(P(C)C)CC=CO1

| R | barrier (kJ/mol) | reaction energy (kJ/mol) |
|---|---|---|
| isopropyl | 201 | -7 |
| trimethylsilyl | 208 | +23 |
| cyclopropyl | 209 | -2 |
| fluoro | 213 | -55 |
| chloromethyl | 213 | -7 |
| 2-furyl | 217 | +14 |
| dimethylphosphino | 217 | +14 |